Computed reactions and their energies (electronic energies, gas phase; products apart; closed-shell steps only; from a machine-learned potential, ±0.6 kcal/mol)

C=C(C)C(C)(O)CSC
→ CSCC1(C)OC1(C)C: ΔE = 7.0 kcal/mol
→ C=C(C)/C(C)=C/SC.O: ΔE = 8.6 kcal/mol
→ C=C(C)C(=C)CSC.O: ΔE = 13.2 kcal/mol
→ CC1(C)CSCC1(C)O: ΔE = -21.7 kcal/mol
→ C.C=C(C)C(=O)CSC: ΔE = 6.0 kcal/mol